Lowest calculated barriers found (gas phase, no zero-point energy; products apart; ±0.6 kcal/mol)

C=C(P)C1(C)C[BH2-][OH+]1

| product | reaction energy (kcal/mol) | barrier (kcal/mol) |
|---|---|---|
| BO.C=C(C)C(=C)P | -18 | 16 |
| BOC(C)(C)C(=C)P | -30 | 59 |
| CC(=P)C1(C)C[BH2-][OH+]1 | -2 | 67 |